Computed activation energies (electronic energies, gas phase; relative to separate molecules; machine-learned potential, ±0.9 kcal/mol)

C#CC(C)N1OS1.C#CN/C=N\C

| product | barrier (kcal/mol) | kind |
|---|---|---|
| C/N=C\N=C=C/C=C/C(C)N1OS1 | 26 | addition |